Lowest calculated barriers found (electronic energies, gas phase; products apart; closed-shell steps only)

CO[SiH2]CP(C)C
- C[OH+][SiH2][CH-]P(C)C: ΔE = +62.1 ± 0.5 kcal/mol; activation energy 65.6 ± 0.5 kcal/mol  ([1,3] hydrogen shift)
- C=O.CP(C)C[SiH3]: ΔE = +48.7 ± 0.5 kcal/mol; activation energy 78.9 ± 0.5 kcal/mol  (loss of formaldehyde)
- C.CP(C)C[SiH]=O: ΔE = +16.0 ± 0.5 kcal/mol; activation energy 90.0 ± 0.5 kcal/mol  (loss of methane)
- CO[SiH](C)P(C)C: ΔE = -7.7 ± 0.5 kcal/mol; activation energy 98.0 ± 2.2 kcal/mol
- CC([SiH2]O)P(C)C: ΔE = -11.1 ± 0.5 kcal/mol; activation energy 101.1 ± 0.6 kcal/mol

* * *

C=CC[SiH2]S(C)(=O)=O
- C=CC[SiH]=S(C)(=O)O: ΔE = +34.3 ± 0.6 kcal/mol; activation energy 49.9 ± 0.6 kcal/mol  ([1,3] hydrogen shift)
- C=CC[SiH2]S(=C)(=O)O: ΔE = +43.5 ± 0.6 kcal/mol; activation energy 58.2 ± 0.6 kcal/mol  ([1,3] hydrogen shift)
- C=CCOS(C)(=O)=[SiH2]: ΔE = +49.5 ± 0.6 kcal/mol; activation energy 65.5 ± 0.6 kcal/mol  ([3,3] sigmatropic shift)
- C=S1(=O)OCCC[SiH2]1: ΔE = +33.3 ± 0.6 kcal/mol; activation energy 72.2 ± 0.6 kcal/mol
- CS12(=O)OCC1C[SiH2]2: ΔE = +54.7 ± 0.7 kcal/mol; activation energy 74.4 ± 0.6 kcal/mol
- C=S1(=O)OC(C)C[SiH2]1: ΔE = +34.3 ± 0.6 kcal/mol; activation energy 111.5 ± 0.6 kcal/mol

* * *

C=C(C)[SiH2]C
- C[C@@H]1C[Si@H]1C: ΔE = +10.2 ± 0.3 kcal/mol; activation energy 71.9 ± 0.3 kcal/mol
- C[SiH]=C(C)C: ΔE = +19.7 ± 0.3 kcal/mol; activation energy 73.8 ± 0.3 kcal/mol  ([1,3] hydrogen shift)
- C=CC[SiH2]C: ΔE = +0.4 ± 0.3 kcal/mol; activation energy 76.5 ± 0.5 kcal/mol
- C=[SiH]C(=C)C.[H][H]: ΔE = +57.1 ± 0.4 kcal/mol; activation energy 92.6 ± 0.4 kcal/mol  (loss of hydrogen)
- CC1=C[SiH]1C.[H][H]: ΔE = +46.1 ± 0.3 kcal/mol; activation energy 93.0 ± 0.4 kcal/mol  (loss of hydrogen)
- C=C1C[SiH]1C.[H][H]: ΔE = +52.5 ± 0.4 kcal/mol; activation energy 100.0 ± 0.5 kcal/mol  (loss of hydrogen)

* * *

COc1ccc(C[SiH3])cc1
- CO[C@H]1C=C[C@]2(C=C1)C[SiH2]2: ΔE = +46.9 ± 0.7 kcal/mol; activation energy 66.9 ± 0.8 kcal/mol
- [CH2-][OH+]c1ccc(C[SiH3])cc1: ΔE = +88.0 ± 0.7 kcal/mol; activation energy 91.1 ± 0.7 kcal/mol  ([1,2] hydrogen shift)
- C=O.[SiH3]Cc1ccccc1: ΔE = +12.5 ± 0.7 kcal/mol; activation energy 109.0 ± 0.7 kcal/mol  (loss of formaldehyde)

* * *

O=C(O)C[SiH2]COc1ccccc1
- C=[SiH]CC(=O)O.O=C1C=CC=CC1: ΔE = +49.3 ± 0.9 kcal/mol; activation energy 67.8 ± 1.0 kcal/mol
- O=C(O)C[Si@@H]1COC2=C[C@@H]1C=CC2: ΔE = +52.3 ± 1.0 kcal/mol; activation energy 76.1 ± 0.9 kcal/mol

* * *

C[SiH2]C
- C=[SiH]C.[H][H]: ΔE = +57.0 ± 0.2 kcal/mol; activation energy 91.1 ± 0.3 kcal/mol  (loss of hydrogen)
- C.C=[SiH2]: ΔE = +51.3 ± 0.2 kcal/mol; activation energy 96.8 ± 0.3 kcal/mol  (loss of methane)